[1,5] shift of a group, calculated (electronic energies, gas phase; closed-shell steps only; from a machine-learned potential)

barrier, reaction energy in kcal/mol
COC1=NC(SC)C=C1N → COC1=C(N)C(SC)C=N1: 38 ± 1, 13 ± 1
C1=CN2CC=C2N=1 → C#C/N=C1/C2CN12: 33 ± 2, -8 ± 2
CC1=CC(F)C(F)=N1 → CC1=NC(F)(F)C=C1: 38 ± 1, -10 ± 1
CB1C/C1=C(\C)C=O → C=C1B(C)OC=C1C: 15 ± 1, -64 ± 1
C=C=C(C)C1=C(S)C1C → C=C(C)/C(C)=C1C=C\1S: 81 ± 1, -8 ± 1
CSCN(C)C#CCl → CC(Cl)=C=[N+](C)C[S-]: 73 ± 1, 11 ± 1
C=CC1C=CC=C1O → C=CC1C=CC(O)=C1: 34 ± 1, -1 ± 1
COC1=C(C(C)=N)C1=N → CNC1=C(C(C)=N)C1=O: 72 ± 1, -25 ± 1
C=C=C1N=NC(C)S1 → C=C1S/C1=N\N=C\C: 47 ± 2, 9 ± 1
O=C/N=C(/Cl)OCBr → O=C(Cl)/N=C\OCBr: 51 ± 1, -8 ± 1
C=C1SC=C(Cl)C1=O → C=C1O/C1=C(\Cl)C=S: 73 ± 1, 63 ± 1
C=C1C=COSC1(C)C → CC1(C)SC/C1=C\C=O: 48 ± 2, -7 ± 1